Loss of hydrogen cyanide: 9 computed examples (gas phase, no zero-point energy; products apart; closed-shell steps only; ±0.5 kcal/mol)

(reaction energy, barrier; kcal/mol)
CNC(=C=O)C=N | C#N.CNC#CO | +44.7 | 52.6
C#CN(C=O)N=C | C#N.C=C=NC=O | -19.4 | 36.8
C=NCC(=O)O/N=C/OC | C#N.C=C(O)O/N=C/OC | +20.4 | 60.1
C#CN(C=O)N=C | C#C/N=C/O.C#N | -7.6 | 49.0
N=CC1(Cl)C=CO1 | C#N.ClC1=CCO1 | +9.0 | 53.3
N#CC1=NC(O)(C=N)C1 | C#N.N#CC1CC(O)=N1 | +1.6 | 50.4
C=C=C(C=C)CN=C | C#N.C=CC(=C)C=C | -11.0 | 41.1
C#CN(C=O)N=C | C#C/N=C\O.C#N | -8.6 | 54.9
C=NOC(F)/C(=C/C)CO | C#N.C/C=C(\CO)C(O)F | -26.2 | 58.2